Calculated reactions (gas phase, no zero-point energy; closed-shell steps only)

reactant: C[C@@H](N1CS1)[C@@H:1]1[CH2:2][O:3]1
product: CC(N1CS1)[C:1]([CH3:2])=[O:3]
bonds: broken C1–H4, C2–O3; formed C2–H4
barrier: 61.9 ± 2.1 kcal/mol
reaction energy: -27.0 ± 0.6 kcal/mol

reactant: C[C@@H](N1CS1)[C@@H:1]1[CH2:2][O:3]1
product: CC(N1CS1)[CH2:1][CH:2]=[O:3]
bonds: broken C1–O3, C2–H4; formed C1–H4
barrier: 62.5 ± 2.1 kcal/mol
reaction energy: -21.4 ± 0.6 kcal/mol